Calculated relative energies of isomers, kcal/mol (electronic energies, gas phase; best shapes found; ±0.6 kcal/mol)

isomer,energy
C=CC(C)N(C)C(=O)F,0
C[C@@H]1C=CO[C@@H](F)N1C,14
CN1[C@H](F)OC[C@H]2C[C@H]21,27
C=C/C=C\OC(F)NC,29

---

isomer,energy
C=CC1=NCCO1,0
C=CC1=NCOC1,7
C=N/C(C=O)=C/C,15
C=C/C(C=O)=N/C,19
C=CC1(N=C)CO1,36
C=C=C(CO)N=C,40

---

isomer,energy
CCB(CF)C(C)=S,0
C=C(S)B(CC)CF,4
CC[B-](C)(C#[S+])CF,19

---

isomer,energy
O=C(Cl)CC1N=NCOC1=O,0
O=C(Cl)CC1=C([O-])OCN=[NH+]1,3
O=C/N=N\C(C=O)CC(=O)Cl,18
O=C1OCN=NC1/C=C(/O)Cl,21
O[C@@]12OCN=N[C@@H]1C=C(Cl)O2,22